Easiest reactions found, calculated (gas phase, no zero-point energy; products apart)

reactant: CN(C)C(S)C(=O)OCS
product: C[NH+](C)C([S-])C(=O)OCS
reaction energy: 0.55 ± 0.03 eV
barrier: 1.23 ± 0.03 eV

reactant: CN(C)C(S)C(=O)OCS
product: C=S.CN(C)C(S)C(=O)O
reaction energy: 0.73 ± 0.03 eV
barrier: 1.32 ± 0.03 eV

reactant: CN(C)C(S)C(=O)OCS
product: CN(C)[C@@H]1S[C@@]1(O)OCS
reaction energy: 0.87 ± 0.03 eV
barrier: 1.57 ± 0.03 eV

reactant: CC#C/C=N\S
product: Cc1ccns1
reaction energy: -2.31 ± 0.02 eV
barrier: 1.93 ± 0.09 eV

reactant: COC/C=N/CCl
product: C=NC(Cl)COC
reaction energy: 0.06 ± 0.02 eV
barrier: 1.81 ± 0.02 eV

reactant: COC/C=N/CCl
product: C=CNCCl.C=O
reaction energy: 0.43 ± 0.02 eV
barrier: 2.48 ± 0.02 eV

reactant: COC/C=N/CCl
product: CO/C=C/NCCl
reaction energy: 0.11 ± 0.02 eV
barrier: 2.96 ± 0.02 eV

reactant: COC/C=N/CCl
product: C=C=NCCl.CO
reaction energy: 0.96 ± 0.02 eV
barrier: 3.50 ± 0.02 eV

reactant: CC(O)/C=C\NS
product: C/C=C\C=N\S.O
reaction energy: 0.27 ± 0.02 eV
barrier: 1.73 ± 0.02 eV

reactant: CC(O)/C=C\NS
product: CC(O)C/C=N/S
reaction energy: -0.29 ± 0.02 eV
barrier: 2.53 ± 0.02 eV

reactant: CC(O)/C=C\NS
product: C=CNS.CC=O
reaction energy: 0.67 ± 0.02 eV
barrier: 3.09 ± 0.02 eV

reactant: CC(O)/C=C\NS
product: C.O=C/C=C\NS
reaction energy: 0.10 ± 0.02 eV
barrier: 3.62 ± 0.02 eV

reactant: C#C/C=C1/C=COC(N)S1
product: C#CC=C=CC=O.NC=S
reaction energy: 1.45 ± 0.03 eV
barrier: 1.89 ± 0.03 eV

reactant: C#C/C=C1/C=COC(N)S1
product: C#C/C=C(/C=C\O)SC=N
reaction energy: 0.49 ± 0.03 eV
barrier: 1.91 ± 0.03 eV

reactant: C#C/C=C1/C=COC(N)S1
product: C#C/C=C(/CC=O)SC=N
reaction energy: 0.47 ± 0.03 eV
barrier: 2.40 ± 0.03 eV

reactant: C#C/C=C1/C=COC(N)S1
product: C#CCC(=S)/C=C\OC=N
reaction energy: 0.65 ± 0.03 eV
barrier: 2.40 ± 0.03 eV

reactant: C#C/C=C1/C=COC(N)S1
product: C#C/C=C(S)/C=C\OC=N
reaction energy: 0.54 ± 0.03 eV
barrier: 2.44 ± 0.03 eV

reactant: C#C/C=C1/C=COC(N)S1
product: C#C[C@@H]1N[C@H]2OCC=C1S2
reaction energy: 1.76 ± 0.03 eV
barrier: 3.93 ± 0.03 eV

reactant: B/C=C(\C=C)N1CCCCO1
product: B1CC=C(N2CCCCO2)C1
reaction energy: -0.75 ± 0.03 eV
barrier: 1.00 ± 0.03 eV

reactant: B/C=C(\C=C)N1CCCCO1
product: BC/C(C=C)=N\CCCC=O
reaction energy: -1.06 ± 0.03 eV
barrier: 2.06 ± 0.03 eV

reactant: B/C=C(\C=C)N1CCCCO1
product: BC/C(C=C)=N/CCCC=O
reaction energy: -1.07 ± 0.03 eV
barrier: 2.40 ± 0.03 eV

reactant: B/C=C(\C=C)N1CCCCO1
product: B/C=C\C=C.C1=NOCCC1
reaction energy: 0.74 ± 0.03 eV
barrier: 3.89 ± 0.09 eV